Lowest calculated barriers found (gas phase, no zero-point energy; relative to the pair in contact; products in contact; closed-shell steps only)

{
 "reactant": "C=[NH2+].Clc1ccc(C2C=CCC2)cc1",
 "reactions_kcal_mol": [
  {
   "product": "[NH3+]C[C@@H]1C=CC[C@H]1c1ccc(Cl)cc1",
   "barrier": 8.7,
   "reaction_energy": -29.8,
   "error": 1.0,
   "type": "addition"
  },
  {
   "product": "C=[NH+][C@@H]1CC[C@H](c2ccc(Cl)cc2)C1",
   "barrier": 27.3,
   "reaction_energy": -21.6,
   "error": 1.0,
   "type": "addition"
  }
 ]
}

{
 "reactant": "N#CC1C=CCC1.O=[N+]=O",
 "reactions_kcal_mol": [
  {
   "product": "O=[N+]1N=CC2(C=CCC2)O1",
   "barrier": 43.4,
   "reaction_energy": -11.9,
   "error": 0.7
  }
 ]
}

{
 "reactant": "C[O-].Cc1ccc(C2C=CCC2)cc1",
 "reactions_kcal_mol": [
  {
   "product": "CO[C@@H]1[CH-][C@@H](c2ccc(C)cc2)CC1",
   "barrier": 9.6,
   "reaction_energy": 9.1,
   "error": 0.6,
   "type": "addition"
  }
 ]
}

{
 "reactant": "BrC1C=CCC1.C=[NH2+]",
 "reactions_kcal_mol": [
  {
   "product": "NC[C@@H]1CC[C@H]2[Br+][C@@H]12",
   "barrier": 8.4,
   "reaction_energy": -1.7,
   "error": 0.6
  },
  {
   "product": "[NH3+]C[C@@H]1C=CC[C@H]1Br",
   "barrier": 10.1,
   "reaction_energy": -30.3,
   "error": 0.6,
   "type": "addition"
  },
  {
   "product": "[NH3+]CC1C=C(Br)CC1",
   "barrier": 13.0,
   "reaction_energy": -28.1,
   "error": 0.6,
   "type": "addition"
  },
  {
   "product": "C=[NH+][C@@H]1CC[C@@H](Br)C1",
   "barrier": 25.8,
   "reaction_energy": -24.6,
   "error": 0.6,
   "type": "addition"
  }
 ]
}

{
 "reactant": "OCC1C=CCC1.[Br-]",
 "reactions_kcal_mol": [
  {
   "product": "[O-]C[C@@H]1CC[C@@H](Br)C1",
   "barrier": 45.1,
   "reaction_energy": 35.8,
   "error": 0.6,
   "type": "addition"
  },
  {
   "product": "BrCC1C=CCC1.[OH-]",
   "barrier": 83.1,
   "reaction_energy": 48.4,
   "error": 0.6,
   "type": "substitution at carbon"
  }
 ]
}

{
 "reactant": "C=[NH2+].OB(O)C1C=CCC1",
 "reactions_kcal_mol": [
  {
   "product": "[NH3+]C[C@@H]1C=CC[C@@H]1B(O)O",
   "barrier": 13.6,
   "reaction_energy": -27.2,
   "error": 0.7,
   "type": "addition"
  },
  {
   "product": "C[NH2+][C@@H]1C=CC[C@@H]1B(O)O",
   "barrier": 17.0,
   "reaction_energy": -26.0,
   "error": 0.7,
   "type": "addition"
  },
  {
   "product": "C=[NH+][C@@H]1CCC[C@@H]1B(O)O",
   "barrier": 29.7,
   "reaction_energy": -22.2,
   "error": 0.7,
   "type": "addition"
  }
 ]
}

{
 "reactant": "C=CC1C=CCC1.[Cl-]",
 "reactions_kcal_mol": [
  {
   "product": "[CH2-]/C=C\\CC/C=C\\Cl",
   "barrier": 74.2,
   "reaction_energy": 59.5,
   "error": 0.6
  },
  {
   "product": "[CH2-]/C=C\\CC/C=C/Cl",
   "barrier": 79.3,
   "reaction_energy": 60.5,
   "error": 0.6
  },
  {
   "product": "[CH-]=CCCC(Cl)C=C",
   "barrier": 80.7,
   "reaction_energy": 75.7,
   "error": 0.6
  },
  {
   "product": "[CH-]=CC(C=C)CCCl",
   "barrier": 109.3,
   "reaction_energy": 74.5,
   "error": 2.1
  }
 ]
}

{
 "reactant": "C=[NH2+].CC1C=CCC1",
 "reactions_kcal_mol": [
  {
   "product": "CC1=CC(C[NH3+])CC1",
   "barrier": 8.4,
   "reaction_energy": -30.4,
   "error": 0.6,
   "type": "addition"
  },
  {
   "product": "C[C@@H]1CC=C[C@H]1C[NH3+]",
   "barrier": 8.8,
   "reaction_energy": -27.1,
   "error": 0.6,
   "type": "addition"
  },
  {
   "product": "C[C@@H]1CC=C[C@@H]1C[NH3+]",
   "barrier": 10.3,
   "reaction_energy": -26.5,
   "error": 0.6,
   "type": "addition"
  },
  {
   "product": "C[C+]1CCC(CN)C1",
   "barrier": 17.9,
   "reaction_energy": -4.0,
   "error": 0.6,
   "type": "addition"
  },
  {
   "product": "C=[NH+][C@@H]1CC[C@@H](C)C1",
   "barrier": 25.6,
   "reaction_energy": -22.3,
   "error": 0.6,
   "type": "addition"
  }
 ]
}